Easiest reactions found, calculated (electronic energies, gas phase; reactants and products apart; closed-shell steps only; ±0.9 kcal/mol)

C=CC(=N)CS.O=N[C@H]1[C@H]2CP12
1. C/C=P/C/C=C\N=O.N#CCS; barrier 106 kcal/mol; energy change -13 kcal/mol